Computed reactions, easiest found (gas phase, electronic energies; products apart; closed-shell steps only)

From C=C(N)CCON[SiH3]

| product | barrier (kJ/mol) | reaction energy (kJ/mol) | kind |
|---|---|---|---|
| C=C(N)CCO[SiH2]N | 194 ± 2 | -343 ± 2 |  |
| C=CC(=C)N.ON[SiH3] | 277 ± 3 | 66 ± 2 |  |
| C=C(N)CC=O.N[SiH3] | 322 ± 2 | -143 ± 2 |  |

---

From C[C@H]1CN1[C@@H](F)C#N

| product | barrier (kJ/mol) | reaction energy (kJ/mol) | kind |
|---|---|---|---|
| CC(F)C/N=C\C#N | 242 ± 2 | -64 ± 2 |  |
| C=CCNC(F)C#N | 274 ± 2 | -36 ± 2 |  |
| CCC/N=C(/F)C#N | 290 ± 9 | -69 ± 2 |  |
| CC1=NC1.N=C=CF | 327 ± 2 | 243 ± 2 |  |
| CC1C=N1.N=C=CF | 331 ± 2 | 265 ± 2 |  |
| C[C@@]12CN1[C@@H](F)C2=N | 429 ± 3 | 61 ± 2 |  |

---

From C=C1OCP(C)O1

| product | barrier (kJ/mol) | reaction energy (kJ/mol) | kind |
|---|---|---|---|
| C=PCOC(C)=O | 196 ± 2 | 29 ± 2 |  |
| C=PCOC(=C)O | 277 ± 2 | 140 ± 2 |  |
| CP1COC(=O)C1 | 302 ± 2 | -66 ± 2 | [1,3] shift of a group |

---

From C/N=C(/[SiH3])Cc1ccccc1

| product | barrier (kJ/mol) | reaction energy (kJ/mol) | kind |
|---|---|---|---|
| CNC(=[SiH2])Cc1ccccc1 | 207 ± 3 | 63 ± 3 | [1,3] hydrogen shift |
| C/N=C1\CC2=CC(C=CC2)[SiH2]1 | 284 ± 3 | 184 ± 3 |  |